Computed reactions, easiest found (electronic energies, gas phase; reactants and products apart; closed-shell steps only)

**C1OC12NN2.CC1NC1=S**

| product | barrier (kcal/mol) | reaction energy (kcal/mol) |
|---|---|---|
| CC1NC1([S-])[NH+]1NC12CO2 | 12.6 ± 0.7 | 6.3 ± 0.7 |
| C[C@@H](N)C(=S)N1N[C@@]12CO2 | 42.4 ± 0.7 | -38.5 ± 0.7 |

**C=N.c1ccoc1**

| product | barrier (kcal/mol) | reaction energy (kcal/mol) |
|---|---|---|
| C1=C[C@H]2CN[C@@H]1O2 | 22.8 ± 0.5 | -5.5 ± 0.5 |
| N=CC1C=CCO1 | 51.4 ± 0.5 | -7.6 ± 0.5 |

**C=C=C=NC1=C(Cl)CCC1**

| product | barrier (kcal/mol) | reaction energy (kcal/mol) |
|---|---|---|
| C=C1[C]N=C2CCCC12Cl | 53.8 ± 0.8 | 28.9 ± 2.1 |
| C=CC1=NC12CCC=C2Cl | 64.0 ± 0.7 | -6.9 ± 0.7 |
| ClC1CCC/C1=N/C1=C=C1 | 88.5 ± 0.7 | 28.8 ± 0.7 |

**CCO.N=CCl**

| product | barrier (kcal/mol) | reaction energy (kcal/mol) |
|---|---|---|
| CCOC=N.Cl | 29.0 ± 0.4 | -9.8 ± 0.4 |
| CCOC(N)Cl | 43.9 ± 0.4 | -17.6 ± 0.4 |
| Cl.N=CCCO | 65.6 ± 0.5 | -6.4 ± 0.4 |

**CC(C#N)NC=O**

| product | barrier (kcal/mol) | reaction energy (kcal/mol) |
|---|---|---|
| CC(C#N)/N=C/O | 47.6 ± 0.5 | 9.6 ± 0.5 |
| C=CC#N.N=CO | 63.2 ± 0.5 | 28.8 ± 0.5 |
| C/C=N\C=O.[C-]#[NH+] | 66.7 ± 0.5 | 48.7 ± 0.5 |
| CC(N)C#N.[C-]#[O+] | 84.3 ± 0.5 | 11.9 ± 0.5 |
| CC1C(=N)N1C=O | 87.4 ± 0.5 | 40.3 ± 0.5 |
| C=CC#N.NC=O | 88.9 ± 0.5 | 18.0 ± 0.5 |
| CC1N=COC1=N | 92.8 ± 0.5 | 7.1 ± 0.5 |
| C.N#C/C=N\C=O | 108.0 ± 0.5 | 34.5 ± 0.5 |

**C/C=C/N=C\N**

| product | barrier (kcal/mol) | reaction energy (kcal/mol) |
|---|---|---|
| CC/C=N\C=N | 33.6 ± 0.4 | 4.1 ± 0.4 |
| C[C@@H]1C=N[C@@H]1N | 51.7 ± 0.4 | 13.6 ± 0.4 |
| C=C/C=N/CN | 97.6 ± 0.4 | 8.8 ± 0.4 |

**N=Cc1ccc(F)cc1.O=CO**

| product | barrier (kcal/mol) | reaction energy (kcal/mol) |
|---|---|---|
| NC(OC=O)c1ccc(F)cc1 | 8.0 ± 0.8 | -12.9 ± 0.8 |
| N=Cc1ccc(F)cc1.O.[C-]#[O+] | 47.8 ± 0.9 | 9.0 ± 0.8 |
| O.O=C/N=C\c1ccc(F)cc1 | 48.8 ± 0.9 | 9.0 ± 0.8 |
| O[C@@H]1NC=C2C=CC(F)=C[C@@H]2O1 | 53.5 ± 0.8 | 22.2 ± 0.9 |

**CO/C(CCC(C)=N)=C(/C)F**

| product | barrier (kcal/mol) | reaction energy (kcal/mol) |
|---|---|---|
| CO[C@@]1([C@H](C)F)CCC(C)=N1 | 55.4 ± 0.8 | -23.3 ± 0.8 |
| C=C(F)[C@@]1(OC)CC[C@H](C)N1 | 60.6 ± 0.8 | -6.5 ± 0.8 |
| C=C(N)CC/C(OC)=C(\C)F | 67.1 ± 0.8 | 3.5 ± 0.8 |
| C=C=C(CCC(C)=N)OC.F | 73.0 ± 0.8 | 24.5 ± 0.8 |
| CC(=N)CC=C=C(C)F.CO | 81.0 ± 0.8 | 30.3 ± 0.8 |
| C[OH+][C-]1CCC(=N)CC1(C)F | 91.1 ± 0.8 | 52.6 ± 0.8 |
| CC#N.CC/C(OC)=C(\C)F | 99.8 ± 0.8 | 5.3 ± 0.8 |

**C=N.c1ccncc1**

| product | barrier (kcal/mol) | reaction energy (kcal/mol) |
|---|---|---|
| C1=C[C@@H]2N=C[C@H]1CN2 | 29.1 ± 0.6 | 3.9 ± 0.6 |
| C1=C[C@@H]2CN[C@H]1C=N2 | 31.2 ± 0.6 | 5.8 ± 0.6 |
| C1=CN2C=CC1NC2 | 40.5 ± 0.6 | 23.9 ± 0.6 |
| C=NC1C=CC=CN1 | 50.9 ± 0.7 | 8.1 ± 0.6 |
| N=CC1C=CCC=N1 | 57.7 ± 0.6 | 5.2 ± 0.6 |
| N=CC1C=CCN=C1 | 58.3 ± 0.6 | 6.3 ± 0.6 |
| C=NC1C=CC=NC1 | 69.5 ± 0.6 | 12.6 ± 0.6 |
| N=CC1C=CNC=C1 | 71.2 ± 0.6 | 2.0 ± 0.6 |

**C=C(C)CC[Si@@H]1C[C@H]1C**

| product | barrier (kcal/mol) | reaction energy (kcal/mol) |
|---|---|---|
| C[C@@H]1C[Si@H]2CC[C@]1(C)C2 | 54.8 ± 0.7 | -42.4 ± 0.6 |
| C=C(C)C/C=[SiH]/CCC | 70.4 ± 2.1 | 9.7 ± 0.6 |
| C[C@@H]1CC[C@@H]2C[Si@H]2CC1 | 114.1 ± 0.7 | 9.8 ± 0.6 |

**C=C(C)C[C@@H](N)[C@@H](C)S**

| product | barrier (kcal/mol) | reaction energy (kcal/mol) |
|---|---|---|
| C=C(C)C.CC(S)C=N | 50.9 ± 0.6 | 18.8 ± 0.6 |
| C[C@H]1CS[C@H](C)[C@H](N)C1 | 64.5 ± 2.1 | -18.8 ± 0.6 |
| C=C(C)CC([NH3+])[C-](C)S | 69.7 ± 0.6 | 60.0 ± 0.6 |
| C.C=C(C)CC(N)C=S | 93.0 ± 2.1 | 23.1 ± 0.6 |
| C=C(C)CC=N.CCS | 99.8 ± 0.6 | 21.3 ± 0.6 |

**C=CN(C)C.N=CB(O)O**

| product | barrier (kcal/mol) | reaction energy (kcal/mol) |
|---|---|---|
| CN(C)C(C=N)CB(O)O | 36.0 ± 0.7 | -21.9 ± 0.7 |
| CN(C)CCC(=N)B(O)O | 101.3 ± 0.8 | -22.6 ± 0.7 |